Ring opening: 15 computed examples (electronic energies, gas phase; closed-shell steps only)

reaction energy in kcal/mol
C1COC2(CN=N2)OCO1 | C=N/N=C1/OCCOCO1 | -12 ± 1
C1NC12OS2 | O=S=C1CN1 | -10 ± 1
C#C[C@@]12C=C(ON)[C@@H]1OC2 | C#CC1=CC(ON)=COC1 | -31 ± 1
OC1C(Cl)=C1CCl | O/C=C(\[C]Cl)CCl | +9 ± 1
CC1(C)NC=NN1 | CC(C)=[NH+][N-]C=N | +15 ± 1
CCC1=COC(C)N1C | C/C=[O+]\[CH-]/C(CC)=N/C | +50 ± 1
CN1CC2=CCN21 | C=CC1=NN(C)C1 | -45 ± 1
S=C1N=NCC12NO2 | [O-]/[NH+]=C1\CN=NC1=S | -16 ± 1
C/C(=C\N)C(C)N1ON1C | C/N=[N+](/[O-])C(C)/C(C)=C/N | -35 ± 1
COC1=C(C)/C(=C(\C)OP)S1 | COC(=S)C(C)=C=C(C)OP | -3 ± 1
C/C(N)=C(Br)\N=C1\CO1 | C=C([O-])/N=C(/Br)C(C)=[NH2+] | +7 ± 2
NC1C(=O)C=C1S | N/C=C(/S)C=C=O | +1 ± 1
CC[C@@]1(C)[C@H]2N[C@H]2C1(C)C | CCC1(C)C=[NH+][CH-]C1(C)C | +2 ± 1
C=C=NC1=C(F)SNO1 | C=C=NC(=O)[C-](F)[S+]=N | -32 ± 1
CN1PN2OC(=O)C12 | CN1C=C([O-])O[N+]#[PH]1 | +10 ± 1